Calculated reaction path (gas phase, electronic energies; machine-learned potential, ±0.5 kcal/mol)

C[Si](C)(C)CC(=O)C[O-] → C[Si](C)(C)/C=C(/[O-])CO ([1,4] hydrogen shift)

Start (Å)
C -1.031 0.148 0.960
C -1.797 -0.935 0.257
O -1.967 -2.036 0.765
C -2.274 -0.573 -1.160
O -2.292 0.736 -1.451
Si 0.714 0.286 0.275
C 0.730 1.293 -1.289
C 1.792 1.094 1.593
C 1.402 -1.429 -0.044
H -1.000 -0.062 2.030
H -1.526 1.097 0.729
H -3.242 -1.119 -1.265
H -1.565 -1.190 -1.790
H 0.796 2.360 -1.062
H -0.243 1.125 -1.777
H 1.561 1.030 -1.947
H 1.806 0.501 2.510
H 2.822 1.203 1.244
H 1.416 2.088 1.841
H 2.441 -1.379 -0.377
H 0.818 -1.934 -0.815
H 1.356 -2.046 0.856

Saddle point (Å), 10.4 kcal/mol above the start
C -0.993 0.079 0.933
C -1.843 -0.961 0.333
O -2.148 -2.058 0.789
C -2.432 -0.408 -0.982
O -2.316 0.966 -0.964
Si 0.719 0.202 0.276
C 0.828 1.149 -1.338
C 1.789 1.092 1.547
C 1.518 -1.480 -0.022
H -0.979 0.007 2.021
H -1.641 0.964 0.172
H -3.463 -0.790 -1.056
H -1.864 -0.885 -1.811
H 0.674 2.215 -1.164
H 0.031 0.831 -2.012
H 1.799 1.010 -1.820
H 1.824 0.534 2.485
H 2.814 1.214 1.188
H 1.384 2.082 1.761
H 2.553 -1.387 -0.358
H 0.962 -2.033 -0.783
H 1.501 -2.083 0.888

Product (Å), -6.5 kcal/mol from the start
C -0.885 -0.154 1.131
C -2.067 -0.713 0.612
O -3.038 -1.174 1.260
C -2.221 -0.652 -0.913
O -2.468 0.696 -1.340
Si 0.707 0.132 0.324
C 0.745 1.369 -1.106
C 1.899 0.807 1.624
C 1.548 -1.413 -0.381
H -0.868 -0.097 2.220
H -2.053 1.231 -0.656
H -3.080 -1.252 -1.205
H -1.323 -1.032 -1.420
H 0.385 2.347 -0.780
H 0.107 1.048 -1.931
H 1.763 1.492 -1.487
H 1.964 0.123 2.472
H 2.905 0.944 1.221
H 1.548 1.770 2.002
H 2.501 -1.174 -0.864
H 0.910 -1.904 -1.119
H 1.738 -2.135 0.416

Changing bonds at start, saddle and product (Å; atoms numbered as listed): C1–H11 1.09, 1.33, 2.54; O5–H11 2.34, 1.32, 0.96


C#CCC([O-])C(C)=O → CC(=O)C1C[C-]=CO1 (ring closure (ring of 5))

Start (Å)
C -0.139 -1.531 -1.866
C -0.905 -1.061 -0.655
O -2.124 -1.138 -0.609
C -0.033 -0.536 0.499
O 1.169 -1.098 0.538
C -0.004 1.030 0.271
C 0.552 1.741 1.413
C 0.978 2.327 2.382
H -0.822 -1.697 -2.698
H 0.639 -0.810 -2.114
H 0.387 -2.446 -1.599
H -0.672 -0.669 1.406
H 0.624 1.209 -0.605
H -1.010 1.412 0.072
H 1.369 2.818 3.236

Saddle point (Å), 15.2 kcal/mol above the start
C 0.439 -1.294 -1.533
C -0.696 -1.157 -0.544
O -1.768 -1.709 -0.744
C -0.395 -0.325 0.677
O 0.869 -0.509 1.099
C -0.716 1.205 0.230
C 0.228 2.031 0.998
C 1.225 1.564 1.587
H 0.038 -1.549 -2.512
H 1.036 -0.385 -1.561
H 1.100 -2.087 -1.185
H -1.170 -0.564 1.431
H -0.537 1.343 -0.842
H -1.769 1.423 0.413
H 2.126 1.562 2.155

Product (Å), 1.9 kcal/mol from the start
C 0.605 -1.112 -1.399
C -0.637 -1.150 -0.541
O -1.616 -1.806 -0.859
C -0.597 -0.284 0.680
O 0.689 -0.338 1.271
C -0.831 1.219 0.265
C 0.402 1.982 0.738
C 1.174 1.040 1.269
H 0.358 -1.430 -2.410
H 1.047 -0.117 -1.386
H 1.339 -1.792 -0.967
H -1.355 -0.634 1.385
H -0.961 1.305 -0.820
H -1.754 1.592 0.712
H 2.150 1.077 1.735

Bond lengths, start to saddle to product (Å; atoms in order): O5–C8 3.89, 2.16, 1.46